Calculated start, saddle point and product (gas phase, electronic energies; ±2 kJ/mol)

C=C(CCN)C1CC1 → C=C(C)C1CC1.C=N

Reactant (Å):
C 0.050 -1.381 1.387
C -0.316 -0.232 0.812
C 0.317 1.077 1.197
C 1.213 1.644 0.088
N 2.376 0.832 -0.246
C -1.323 -0.145 -0.279
C -1.871 -1.354 -0.976
C -0.912 -0.457 -1.702
H -0.402 -2.327 1.121
H 0.811 -1.395 2.155
H 0.908 0.949 2.107
H -0.470 1.805 1.417
H 0.623 1.779 -0.819
H 1.568 2.632 0.384
H 2.086 -0.122 -0.425
H 3.000 0.785 0.550
H -2.005 0.689 -0.182
H -1.512 -2.325 -0.671
H -2.908 -1.328 -1.270
H 0.095 -0.823 -1.845
H -1.289 0.173 -2.494

Transition state (Å), 204 kJ/mol above it:
C 0.552 -1.152 0.922
C -0.371 -0.081 0.810
C 0.013 1.136 1.364
C 1.454 1.564 0.018
N 2.239 0.502 -0.227
C -1.390 -0.058 -0.263
C -1.936 -1.318 -0.876
C -0.983 -0.480 -1.666
H 0.296 -2.108 0.481
H 1.053 -1.244 1.880
H 0.637 1.122 2.248
H -0.645 1.991 1.275
H 0.785 1.854 -0.786
H 1.832 2.386 0.617
H 1.472 -0.586 0.199
H 3.001 0.475 0.447
H -2.075 0.777 -0.211
H -1.579 -2.258 -0.484
H -2.976 -1.312 -1.164
H 0.030 -0.833 -1.785
H -1.370 0.101 -2.489

Product (Å), at 74 kJ/mol:
C 0.348 -1.167 1.190
C -0.616 -0.029 1.026
C -0.765 0.902 1.975
C 2.104 1.564 -0.592
N 2.617 0.467 -0.979
C -1.419 0.041 -0.219
C -1.759 -1.197 -1.011
C -0.785 -0.207 -1.572
H -0.183 -2.115 1.275
H 0.945 -1.032 2.089
H -0.186 0.869 2.887
H -1.476 1.709 1.862
H 1.035 1.705 -0.695
H 2.676 2.381 -0.151
H 1.027 -1.240 0.340
H 3.622 0.466 -0.817
H -2.183 0.806 -0.206
H -1.363 -2.138 -0.664
H -2.745 -1.251 -1.445
H 0.260 -0.478 -1.599
H -1.114 0.423 -2.385

Bond lengths, start to saddle to product (Å; atoms in order): C3–C4 1.53, 2.02, 3.91; N5–H15 1.01, 1.40, 2.68; C1–H15 3.00, 1.30, 1.09